Computed reactions, easiest found (gas phase, electronic energies; products apart; closed-shell steps only; ±0.7 kcal/mol)

{
 "reactant": "C=C(C/C=C/CN)CON",
 "reactions_kcal_mol": [
  {
   "product": "C=C(C)C/C=C/CN.N=O",
   "barrier": 46.9,
   "reaction_energy": 22.9
  },
  {
   "product": "C=C1CCC(CN)NOC1",
   "barrier": 63.5,
   "reaction_energy": -17.4
  },
  {
   "product": "C#CCON.C=CCCN",
   "barrier": 74.4,
   "reaction_energy": 40.1
  }
 ]
}